[1,3] hydrogen shift, calculated (gas phase, no zero-point energy; closed-shell steps only)

(barrier, reaction energy; kcal/mol)
C=C(CC)OC(=O)CCl>>C=C(CC)O/C(O)=C\Cl  70.6 ± 0.6  23.2 ± 0.6
CC/C(P)=N/C(S)Br>>CC/C(P)=[NH+]/C([S-])Br  27.6 ± 0.6  14.1 ± 0.6
C=C(C)SC(S)=C=C=O>>C=C(C)SC(=S)C=C=O  25.8 ± 0.6  -17.5 ± 0.6
O=C(S)[C@@H]1OCO[C@H]1O>>OC(=S)[C@@H]1OCO[C@H]1O  33.5 ± 0.6  4.4 ± 0.6
NC1=CNP(N)CC1=C=C=O>>N=C1CNP(N)CC1=C=C=O  92.2 ± 0.8  12.1 ± 0.8
O=COC(=O)C1CO1>>O=CO/C(O)=C1/CO1  79.0 ± 0.3  27.7 ± 0.3